Isomers, calculated energies in kJ/mol (gas phase, electronic energies; best shapes found; ±3 kJ/mol)

C=C[C@@]1(CC)C[C@@H](N)NNS1 < CC[C@]12C[C@@H](N)NN(S1)[C@@H]2C < C=CC(CC)(CC=N)SNN
0, 12, 69

Cc1cnn(C(=N)Cl)c1 < CC1=CN=NC1C(=N)Cl < C=C1C=NN2[C@@H]1[C@]2(N)Cl
0, 99, 188

CNC1OCC=C1OCN < C=CC(C=O)(NC)OCN < C/N=C/C(=C\CO)OCN
0, 27, 35

CC/C(C)=C(/C=C=O)SS < CCC(C)C(C#CO)=S=S < CC/C(C)=C(/C#CO)SS < CC/C(C)=C(/C#C[O-])[SH+]S
0, 121, 122, 258